Loss of acetaldehyde, calculated reaction energy and barrier (gas phase, electronic energies; products apart; closed-shell steps only; ±0.6 kcal/mol)

reaction energy, barrier in kcal/mol
- CC1OCCCNO1 → C1CNOC1.CC=O: +13, 74
- CC(OC(F)=S)N(C)O → CC=O.CN(O)C(F)=S: +10, 45
- CCC1(CC(C)=S)OCCO1 → CC=O.CCC(=O)CC(C)=S: +5, 82
- C[C@H](C[C@@H](C)O)C(N)=O → CC(C)C(N)=O.CC=O: +16, 93
- C[C@H](O)OC(C)(C)[C@@H](C)S → CC(S)C(C)(C)O.CC=O: +11, 44
- CC(=O)C(C)/C(F)=C(/C)S → C/C=C(/F)C(C)=S.CC=O: +27, 59
- CC[C@@](C)([SiH3])[C@@H](C)O → CC=O.CCC(C)[SiH3]: +13, 86
- CCOC(C)C#CCN → CC=C=CCN.CC=O: +5, 49
- C#C[C@@H](OC)[C@H](C)O → C=C=COC.CC=O: +14, 48
- C=C(C)C(=S)OC(C)O → C=C(C)C(=O)S.CC=O: +12, 21
- C=C(CC(C)OCC)N=C=O → C=C(CCC)N=C=O.CC=O: +6, 99
- CB[C@@H](C)[C@H](C)O → CBCC.CC=O: +13, 85